Loss of formaldehyde: 8 computed examples (gas phase, electronic energies; products apart, ions in contact; closed-shell steps only; from a machine-learned potential, ±0.6 kcal/mol)

(barrier, reaction energy; kcal/mol)
CN=C=C=C([SiH3])CO | C/N=C/C#C[SiH3].C=O | 37.4 | 6.7
CCSC(C)(CO)SC=S | C=O.CCSC(C)SC=S | 95.4 | 19.9
C/C=C/C(CS)CCO | C/C=C/C(C)CS.C=O | 92.8 | 17.6
CC1(CO)C=C1CF | C=O.CC1=CC1CF | 48.2 | 17.4
C=C=C(F)C(C)OC | C=C/C(F)=C/C.C=O | 45.0 | -9.3
C/C=C(/C)SC=O | C=CC(C)=S.C=O | 56.5 | 31.6
COC(=O)C(Cl)CN | C=O.NCC(Cl)[C]O | 108.6 | 80.9
COCOC(=[OH+])C1CO1 | C=O.C[OH+]C(=O)C1CO1 | 65.4 | 21.2